Calculated start, saddle point and product (electronic energies, gas phase; ±2 kJ/mol)

CO[SiH2]N(C)C1CC1=S → CO[Si@@H]1S[C@@H]2C[C@H]2N1C

20
reactant, positions in Å
C -2.3 1.6 -0.4
O -1.2 1.6 -1.3
Si -0.3 0.3 -1.6
N 0.9 -0.1 -0.3
C 2.2 0.6 -0.3
C 0.4 -0.5 1.0
C 0.9 -1.9 1.5
C -0.5 -1.7 1.1
S -1.9 -2.3 1.0
H -3.0 2.3 -0.8
H -2.0 1.9 0.6
H -2.8 0.6 -0.4
H 0.6 0.6 -2.8
H -1.1 -0.9 -1.7
H 2.2 1.4 0.4
H 2.9 -0.2 0.1
H 2.5 0.9 -1.3
H 0.3 0.3 1.7
H 1.5 -2.4 0.8
H 1.2 -2.0 2.5

20
transition state, 113 kJ/mol above the reactant
C -2.5 1.2 -0.4
O -1.6 0.7 -1.5
Si -0.1 0.1 -1.3
N 0.9 0.5 -0.1
C 2.3 1.1 -0.1
C 0.5 -0.3 0.9
C 0.9 -1.7 1.0
C -0.4 -1.4 0.4
S -2.0 -2.0 1.0
H -2.4 2.3 -0.4
H -2.2 0.8 0.5
H -3.5 0.9 -0.7
H 0.4 -0.1 -2.7
H -0.3 -1.5 -0.8
H 2.3 1.9 0.7
H 3.0 0.3 0.1
H 2.5 1.6 -1.0
H 0.1 0.2 1.9
H 1.7 -2.0 0.3
H 0.9 -2.2 1.9

20
product, -30 kJ/mol relative to the reactant
C -2.1 1.7 -0.0
O -1.6 1.1 -1.2
Si -0.7 -0.2 -1.3
N 0.9 0.0 -0.5
C 1.5 1.4 -0.3
C 0.7 -0.8 0.7
C 1.3 -2.1 1.3
C 0.2 -2.1 0.2
S -1.5 -1.9 -0.2
H -1.3 2.4 0.4
H -2.4 1.0 0.7
H -3.0 2.3 -0.3
H -0.6 -0.5 -2.7
H 0.7 -2.4 -0.7
H 1.0 1.9 0.5
H 2.5 1.3 -0.2
H 1.3 2.0 -1.2
H 0.1 -0.3 1.4
H 2.2 -2.5 1.0
H 1.1 -2.1 2.3

Bond lengths, start to saddle to product (Å; atoms in order): Si3–H14 1.47, 1.72, 2.71; Si3–S9 4.00, 3.62, 2.20; C8–H14 3.05, 1.21, 1.08


C[C@@H]1SCC2=C[C@H]21 → C=C1C=C1.CC=S (retro-[4+2] cycloaddition)

15
reactant, positions in Å
C -1.4 -0.0 -1.5
C -0.2 0.4 -0.8
S 1.1 -0.9 -0.9
C 1.5 -1.2 0.9
C 0.8 -0.0 1.4
C 0.7 1.3 1.5
C -0.4 0.6 0.7
H -1.3 -0.3 -2.6
H -2.2 0.8 -1.5
H -1.9 -0.9 -1.0
H 0.3 1.3 -1.3
H 1.0 -2.1 1.2
H 2.5 -1.2 1.0
H 1.2 2.2 1.7
H -1.4 0.5 1.1

15
transition state, 187 kJ/mol above the reactant
C 0.3 1.2 1.8
C -0.3 1.2 0.4
S -1.8 0.6 0.0
C -1.2 -1.7 -0.9
C 0.0 -1.2 -1.1
C 0.9 -0.4 -1.8
C 1.0 -0.3 -0.5
H -0.2 1.9 2.4
H 1.3 1.3 1.8
H 0.0 0.2 2.3
H 0.1 2.0 -0.3
H -1.4 -2.2 0.0
H -1.8 -2.0 -1.8
H 1.3 -0.1 -2.8
H 1.7 -0.3 0.3

15
product, 140 kJ/mol relative to the reactant
C 0.1 1.6 2.0
C -0.6 1.7 0.7
S -1.9 0.8 0.2
C -1.0 -2.2 -1.2
C 0.1 -1.5 -1.3
C 1.1 -0.7 -2.0
C 1.3 -0.8 -0.7
H -0.0 2.5 2.5
H 1.1 1.4 1.8
H -0.4 0.8 2.6
H -0.2 2.4 -0.0
H -1.3 -2.6 -0.2
H -1.6 -2.4 -2.1
H 1.4 -0.2 -2.9
H 1.8 -0.6 0.2

Changing bonds at start, saddle and product (Å; atoms numbered as listed): C2–C7 1.52, 2.18, 3.38; S3–C4 1.85, 2.57, 3.43